Calculated relative energies of isomers, kJ/mol (gas phase, no zero-point energy; best shapes found; ±3 kJ/mol)

C=C1C[C@H](O)S[C@@]1(C)OC < C=C(C)C(C)(OC)SC=O < CO/C(C)=C(/C)COC=S
0, 32, 67